Computed reactions, easiest found (electronic energies, gas phase; relative to separate molecules; products apart, ions in contact; machine-learned potential)

C=C(C)O[SiH3].OPC1CC1
1. CC(CP(O)C1CC1)O[SiH3]; reaction energy -109 ± 3 kJ/mol, activation energy 167 ± 3 kJ/mol  (addition)
2. CC(CPO)(O[SiH3])C1CC1; reaction energy -86 ± 3 kJ/mol, activation energy 218 ± 3 kJ/mol
3. CC(COPC1CC1)O[SiH3]; reaction energy -42 ± 3 kJ/mol, activation energy 261 ± 3 kJ/mol  (addition)


N#CCn1ccnn1
1. N#CC/N=C\C=[N+]=[N-]; reaction energy 91 ± 2 kJ/mol, activation energy 224 ± 2 kJ/mol  (ring opening)
2. N#CCC1C=NN=N1; reaction energy 69 ± 2 kJ/mol, activation energy 284 ± 2 kJ/mol  ([1,5] shift of a group)
3. [N-]=C/C=[N+]1\C=CN=N1; reaction energy 293 ± 10 kJ/mol, activation energy 335 ± 3 kJ/mol  ([1,2] hydrogen shift)
4. C#CNCC#N.N#N; reaction energy 7 ± 2 kJ/mol, activation energy 393 ± 2 kJ/mol  (loss of nitrogen)


COP(O)CS
1. CO.O=PCS; reaction energy 150 ± 2 kJ/mol, activation energy 170 ± 2 kJ/mol  (loss of methanol)
2. CSCP(O)O; reaction energy -50 ± 2 kJ/mol, activation energy 264 ± 2 kJ/mol
3. CO/P=C/S.O; reaction energy 167 ± 2 kJ/mol, activation energy 277 ± 2 kJ/mol  (loss of water)
4. COP(S)CO; reaction energy 62 ± 2 kJ/mol, activation energy 292 ± 2 kJ/mol


C=C1NSC1=O.CCN1N=C1C
1. CCN1N2CC3=C(OC12C)SN3; reaction energy -55 ± 4 kJ/mol, activation energy 93 ± 4 kJ/mol  ([4+2] cycloaddition)
2. CCN1C(C)N1CC1=NSC1=O; reaction energy -112 ± 4 kJ/mol, activation energy 98 ± 4 kJ/mol  (addition)
3. CCN1N=C1CCC1=C(O)SN1; reaction energy 3 ± 4 kJ/mol, activation energy 271 ± 4 kJ/mol  (addition)
4. CC1=NN1CCCC1=C(O)SN1; reaction energy -12 ± 4 kJ/mol, activation energy 311 ± 4 kJ/mol  (addition)


Fc1cnn[nH]1
1. Fc1cn[nH]n1; reaction energy -33 ± 2 kJ/mol, activation energy 197 ± 2 kJ/mol  ([1,5] hydrogen shift)
2. FC1C=NN=N1; reaction energy 101 ± 2 kJ/mol, activation energy 246 ± 2 kJ/mol  ([1,5] hydrogen shift)


C=COC.[N-]=[N+]=NC(=O)CC(F)F
1. COC1CN(C(=O)CC(F)F)N=N1; reaction energy -116 ± 4 kJ/mol, activation energy 116 ± 4 kJ/mol  ([3+2] cycloaddition)
2. COC(COC(=[N-])CC(F)F)[N+]#N; reaction energy 92 ± 4 kJ/mol, activation energy 210 ± 4 kJ/mol
3. C=COC[N+](=N)/N=C(\[O-])CC(F)F; reaction energy 21 ± 4 kJ/mol, activation energy 262 ± 4 kJ/mol  (addition)


CCC(=O)N=[N+]=[N-].c1ccncc1
1. CCC(=O)N1N=N[C@H]2C=CC=N[C@H]21; reaction energy 18 ± 4 kJ/mol, activation energy 148 ± 4 kJ/mol  ([3+2] cycloaddition)
2. CCC(=O)N1N=N[C@H]2C=NC=C[C@H]21; reaction energy 21 ± 4 kJ/mol, activation energy 160 ± 4 kJ/mol  ([3+2] cycloaddition)


CC(=O)N=[N+]=[N-].c1ccoc1
1. CC(=O)N1N=N[C@H]2C=CO[C@H]21; reaction energy -63 ± 3 kJ/mol, activation energy 116 ± 3 kJ/mol  ([3+2] cycloaddition)
2. C/C([O-])=N/[N+](=N)c1ccco1; reaction energy 38 ± 3 kJ/mol, activation energy 239 ± 3 kJ/mol  (addition)
3. CC(=O)/N=C/C=C\C=O.N#N; reaction energy -204 ± 3 kJ/mol, activation energy 248 ± 9 kJ/mol


O=Cc1cnn[nH]1
1. O/C=C1/C=NN=N1; reaction energy 86 ± 2 kJ/mol, activation energy 137 ± 2 kJ/mol  (hydrogen shift)
2. O=Cc1cn[nH]n1; reaction energy -14 ± 2 kJ/mol, activation energy 229 ± 2 kJ/mol  ([1,5] hydrogen shift)
3. O=CC1C=NN=N1; reaction energy 127 ± 2 kJ/mol, activation energy 264 ± 2 kJ/mol  ([1,5] hydrogen shift)
4. [C-]#[O+].c1c[nH]nn1; reaction energy 12 ± 2 kJ/mol, activation energy 372 ± 2 kJ/mol  (loss of carbon monoxide)


CCC1=CC(N)(C=S)C1=O
1. CCC(=C=O)/C=C(/N)C=S; reaction energy -26 ± 3 kJ/mol, activation energy 37 ± 3 kJ/mol  (ring opening)
2. CCC1=CC([S-])C(=[NH2+])C1=O; reaction energy -15 ± 3 kJ/mol, activation energy 104 ± 3 kJ/mol  ([1,2] shift of a group)
3. CCC(=C=O)C1SC=C1N; reaction energy 11 ± 3 kJ/mol, activation energy 113 ± 3 kJ/mol  ([2,6] sigmatropic shift)
4. CC[C@H]1C(=O)[C@]2(C=S)N[C@H]12; reaction energy 59 ± 3 kJ/mol, activation energy 346 ± 3 kJ/mol


S.[N-]=[N+]=NC(=O)CBr
1. [N-]=[N+]=NC(O)(S)CBr; reaction energy 0 ± 2 kJ/mol, activation energy 163 ± 2 kJ/mol  (addition)
2. O=C(S)CBr.[N-]=[N+]=N; reaction energy 16 ± 2 kJ/mol, activation energy 173 ± 2 kJ/mol
3. N=[N+]=NC(=O)CBr.[SH-]; reaction energy 265 ± 9 kJ/mol, activation energy 272 ± 9 kJ/mol  (hydrogen transfer between molecules)


CCC(=O)N=[N+]=[N-].CP(C)C
1. CCC1=N[N+](=[N-])P(C)(C)(C)O1; reaction energy 75 ± 3 kJ/mol, activation energy 82 ± 3 kJ/mol  ([4+1] cycloaddition)
2. CCC(=O)N=P(C)(C)C.N#N; reaction energy -342 ± 3 kJ/mol, activation energy 118 ± 4 kJ/mol  (substitution at nitrogen)
3. CC/C([O-])=N/[N+](=N)CP(C)C; reaction energy 27 ± 3 kJ/mol, activation energy 260 ± 3 kJ/mol  (addition)